Isomers, calculated energies in eV (gas phase, electronic energies; best shapes found; ±0.03 eV)

CS(=O)N(C(=O)O)C(=O)O  0.00
CS(=O)O/C(O)=N/C(=O)O  0.23
CS(=O)/N=C(\O)OC(=O)O  0.47
C[S+](/N=C(/[O-])O)OC(=O)O  0.68

CC1=C(Br)NCC1=O  0.00
Cc1c(O)c[nH]c1Br  0.15
CC1C([O-])=C[NH+]=C1Br  1.25
C[C@]12C(=O)CN1[C@H]2Br  1.77
CC1=C(Br)N2CC12O  2.68